Computed reactions, easiest found (gas phase, no zero-point energy; products apart, ions in contact; closed-shell steps only; machine-learned potential)

C/C(=C1\CC=C=N1)C(C)Cl
→ C/C(=C\C=C/C#N)C(C)Cl: barrier 166 ± 9 kJ/mol; energy change -282 ± 9 kJ/mol

O=C1CC(Cl)C(=O)O1
→ Cl.O=C1C=CC(=O)O1: barrier 262 ± 2 kJ/mol; energy change 51 ± 2 kJ/mol
→ O=C=CC(Cl)C(=O)O: barrier 278 ± 2 kJ/mol; energy change 91 ± 2 kJ/mol
→ O=C=C(Cl)CC(=O)O: barrier 302 ± 2 kJ/mol; energy change 113 ± 2 kJ/mol
→ O=C1OC(O)=CC1Cl: barrier 333 ± 2 kJ/mol; energy change 81 ± 2 kJ/mol
→ O=C1CC(Cl)=C(O)O1: barrier 342 ± 2 kJ/mol; energy change 79 ± 2 kJ/mol
→ O=C1OC(=O)C1CCl: barrier 396 ± 3 kJ/mol; energy change 60 ± 2 kJ/mol

C=CC(O)C(=C)C(=C)N
→ C=C1[C@H](O)[C@@H]2C[C@@]1(N)C2: barrier 181 ± 9 kJ/mol; energy change -21 ± 3 kJ/mol
→ C=C1C(=N)C[C@H](C)[C@H]1O: barrier 204 ± 3 kJ/mol; energy change -97 ± 3 kJ/mol
→ C=C1C(=N)CCCC1O: barrier 206 ± 3 kJ/mol; energy change -104 ± 3 kJ/mol
→ C=C1N[C@H](C)[C@@H](O)C1=C: barrier 251 ± 3 kJ/mol; energy change -66 ± 3 kJ/mol
→ C=C1NCCC(O)C1=C: barrier 258 ± 3 kJ/mol; energy change -65 ± 3 kJ/mol
→ C=C[C@H](O)[C@@]1(C)CC1=N: barrier 292 ± 9 kJ/mol; energy change 70 ± 3 kJ/mol
→ C=C[C@H]1OC[C@@H](N)C1=C: barrier 353 ± 3 kJ/mol; energy change -8 ± 3 kJ/mol

FC(F)(F)[C@H]1C[C@@]12C=CC=[S+]2
→ FC(F)(F)[C@H]1CC2=[S+]C=C[C@@H]21: barrier 74 ± 3 kJ/mol; energy change 56 ± 3 kJ/mol
→ F[C@H]1C[C@@]2(C=CC=[S+]2)C1(F)F: barrier 219 ± 3 kJ/mol; energy change 78 ± 3 kJ/mol
→ F.FC(F)=C1CC12C=CC=[S+]2: barrier 338 ± 3 kJ/mol; energy change 140 ± 3 kJ/mol